Easiest reactions found, calculated (gas phase, no zero-point energy; reactants and products apart; closed-shell steps only; machine-learned potential)

**CC1COCC(=O)N1C**
* CC1COC=C(O)N1C, barrier 288 ± 3 kJ/mol   ΔE = 104 ± 3 kJ/mol  ([1,3] hydrogen shift)
* COC1=NC(C)COC1, barrier 298 ± 3 kJ/mol   ΔE = 68 ± 3 kJ/mol  ([1,3] shift of a group)
* CC1COC=C([O-])[NH+]1C, barrier 355 ± 3 kJ/mol   ΔE = 190 ± 3 kJ/mol  (hydrogen shift)
* CN1C(=O)COC1(C)C, barrier 370 ± 3 kJ/mol   ΔE = -32 ± 3 kJ/mol
* C/N=C(\C)COCC=O, barrier 370 ± 3 kJ/mol   ΔE = 145 ± 3 kJ/mol
* CC1[CH-]OCC(=O)[NH+]1C, barrier 374 ± 3 kJ/mol   ΔE = 369 ± 3 kJ/mol  (hydrogen shift)
* C=C(O)N(C)C(C)C=O, barrier 381 ± 3 kJ/mol   ΔE = 103 ± 3 kJ/mol
* C/C=C/OC/C(O)=N/C, barrier 387 ± 3 kJ/mol   ΔE = 112 ± 3 kJ/mol
* CC(C)N(C)C(=O)C=O, barrier 397 ± 9 kJ/mol   ΔE = 22 ± 3 kJ/mol

---

**CS.[SiH3]CBr**
* CS[SiH2]CBr.[H][H], barrier 193 ± 2 kJ/mol   ΔE = -44 ± 1 kJ/mol
* CBr.CS[SiH3], barrier 242 ± 2 kJ/mol   ΔE = -62 ± 1 kJ/mol
* SC[SiH2]CBr.[H][H], barrier 310 ± 1 kJ/mol   ΔE = 14 ± 1 kJ/mol

---

**C=CC(=O)N=C.C=COC(=S)Cl**
* C=COC1(Cl)OC(C=C)=NCS1, barrier 73 ± 4 kJ/mol   ΔE = -82 ± 4 kJ/mol  ([4+2] cycloaddition)
* C=CC1=NCCC(OC(=S)Cl)O1, barrier 112 ± 4 kJ/mol   ΔE = -162 ± 4 kJ/mol  ([4+2] cycloaddition)
* C=COC1(Cl)CN=C(C=C)OS1, barrier 150 ± 4 kJ/mol   ΔE = -41 ± 4 kJ/mol  ([4+2] cycloaddition)